Ring closure (ring of 4): 12 computed examples (gas phase, no zero-point energy; closed-shell steps only; from a machine-learned potential)

(barrier; kJ/mol)
CC(N)=C=C(C)/C=C/F>>CC1=CC(F)/C1=C(\C)N  132 ± 3
CC/N=C(Cl)/C=C/OCC>>CCOC1C=C(Cl)N1CC  178 ± 3
C[SiH2]C(C)(C)C(C=O)=C(C)C>>C[SiH2]C(C)(C)C1=COC1(C)C  176 ± 3
C=C(O)/C(C)=C/Br>>CC1=C(O)CC1Br  161 ± 2
C/C(F)=N/C(C=O)=C\O>>C[C@@]1(F)N=C(C=O)[C@H]1O  294 ± 3
[BH-]1=CCC=C[N+]#C1>>[BH-]1=CCC2C=[N+]=C12  189 ± 2
C=C1C(=O)C(=O)ON=C1O>>O=C1ON=C(O)C2=C1OC2  216 ± 3
C/C=C/C(O)=C\C>>C[C@@H]1C(O)=C[C@@H]1C  191 ± 1
CN(S)/C(C=O)=C/F>>CN(S)C1=COC1F  243 ± 3
O=NBN1CC1=S>>O=N[BH-]1SC2=[N+]1C2  99 ± 9
C=C(C)/C(=C\F)NC>>CNC1=C(C)CC1F  196 ± 2
C=C(F)C(=C)NO>>ONC1=C(F)CC1  189 ± 2